Computed reactant, transition state and product (gas phase, electronic energies; ±2 kJ/mol)

CSC(C)/C=C(/N)O → C/C=C\C(N)=O.CS (loss of methanethiol)

19
reactant, positions in Å
C 2.2 2.0 0.3
S 0.4 1.6 0.4
C 0.2 0.2 -0.8
C 1.2 -0.9 -0.5
C -1.2 -0.3 -0.6
C -1.7 -0.7 0.5
N -3.0 -1.4 0.6
O -1.1 -0.7 1.7
H 2.8 1.2 0.7
H 2.5 2.1 -0.8
H 2.4 2.9 0.8
H 0.3 0.6 -1.8
H 1.0 -1.7 -1.2
H 2.3 -0.5 -0.7
H 1.2 -1.3 0.5
H -1.8 -0.3 -1.5
H -3.5 -1.2 1.4
H -3.5 -1.3 -0.2
H -0.4 -0.0 1.7

19
transition state, 108 kJ/mol above the reactant
C 2.1 1.8 0.9
S 0.4 1.8 0.2
C -0.0 -0.0 -1.3
C 1.2 -0.8 -0.9
C -1.3 -0.3 -0.9
C -1.6 -0.7 0.4
N -2.8 -1.2 0.8
O -0.8 -0.4 1.4
H 2.3 0.7 1.2
H 2.8 2.2 0.2
H 2.1 2.4 1.8
H 0.1 0.5 -2.2
H 1.2 -1.7 -1.6
H 2.1 -0.3 -1.0
H 1.1 -1.2 0.1
H -2.1 -0.1 -1.5
H -3.1 -1.3 1.7
H -3.5 -1.4 0.1
H -0.2 0.6 1.0

19
product, -12 kJ/mol relative to the reactant
C 2.4 2.1 1.4
S 1.0 2.3 0.3
C -0.3 -0.8 -1.7
C 1.0 -1.1 -1.1
C -1.5 -0.6 -1.1
C -1.7 -0.7 0.4
N -2.9 -0.9 0.8
O -0.7 -0.6 1.2
H 2.9 1.2 1.2
H 3.1 3.0 1.2
H 2.1 2.2 2.4
H -0.4 -0.7 -2.8
H 1.5 -1.9 -1.8
H 1.6 -0.2 -1.1
H 0.9 -1.5 -0.1
H -2.4 -0.5 -1.6
H -3.1 -1.0 1.8
H -3.7 -1.1 0.2
H 0.3 1.2 0.7

Changing bonds at start, saddle and product (Å; atoms numbered as listed): S2-C3 1.83, 2.34, 3.99; O8-H19 0.97, 1.27, 2.18; S2-H19 2.28, 1.59, 1.34